Calculated relative energies of isomers, kcal/mol (gas phase, no zero-point energy; best shapes found; ±0.6 kcal/mol)

C=C=C(C)C(N)=O < CC#CCNC=O < CC#CCOC=N < C=C=C(C)/C=[NH+]/[O-] < C=C=C(C)C1NO1
0.0, 12.4, 28.9, 63.4, 71.9

C=NO[C@@H](C(C)=O)[C@@](C)(N)P < C=NO[C@@H](C(C)=O)[C@](C)(N)P < CC1=C(C(C)(N)P)ONCO1 < C=NO/C(=C(/C)O)C(C)(N)P
0.0, 0.8, 9.9, 14.9

O=C=NC1CN1C=O < [C-]#[N+]C(=O)OCN=C < O=C1N=C2CN2CO1
0.0, 17.2, 23.9

C=NP(O)/C(Cl)=C/CC(C)=O < C=NP(O)/C(Cl)=C/OC(=C)C < C=[NH+]P([O-])/C(Cl)=C/OC(=C)C
0.0, 20.1, 31.2

CC1(OCCO)CCNC[SiH2]1 < C=CC(C)(OCCO)[SiH2]CN < C=CC(C)(OCCO)[SiH-]C[NH3+]
0.0, 17.8, 56.4

C/C(F)=C/C(C)CCl < C/C(=C\C(C)F)CCl < C=C(F)CC(C)CCl < C/C(=C/F)C(C)CCl < C=C(CF)C(C)CCl < C[C@@H](CCl)[C@@H]1C[C@@H]1F
0.0, 1.7, 1.8, 3.8, 6.7, 13.2

O=NN/C(O)=N\O < N/C(=N\O)ON=O < O/N=C1\NN(O)O1
0.0, 6.9, 50.3

CC(N)(Cl)C(=S)C(=O)CS < N[C@@]1(Cl)C[C@@]2(O)CSS[C@@H]21 < N[C@@]1(Cl)C[C@@](O)(CS)C1=S < N[C@@]1(Cl)C[C@@]2(O)CS[C@]21S < O[C@@]1(CS)C[C@]2(Cl)N[C@]12S
0.0, 9.4, 9.9, 10.8, 30.8

C[C@@]1(N)OCCC[C@H]1[SiH3] < CC(=N)OCCCC[SiH3] < CC(=N)C([SiH3])CCCO < C=CC[C@@H]([SiH3])[C@](C)(N)O < C=C(N)C([SiH3])CCCO
0.0, 5.4, 11.2, 13.0, 15.2

C/C=C1/COC(Br)=C1Cl < CC1C/C1=C(/Cl)C(=O)Br < CC1C=C1/C(Cl)=C(\O)Br
0.0, 5.5, 37.7